Loss of hydrogen: 12 computed examples (gas phase, no zero-point energy; products apart; closed-shell steps only)

(reaction energy; kcal/mol)
[BH3-]/[NH+]=C/C#N>>BN=CC#N.[H][H]  24.2 ± 0.3
COC1=C(C)N1>>C=C1N=C1OC.[H][H]  5.6 ± 0.4
N#COC/N=C\O>>N#CO/C=N\C=O.[H][H]  30.0 ± 0.5
CC1NC(N)=C(Cl)N1>>CC1N=C(N)C(Cl)=N1.[H][H]  6.4 ± 0.6
CC(C)C(C)(S)CN>>CC(C)C(C)(S)C=N.[H][H]  30.4 ± 0.6
C/N=C1\NCPN1>>C/N=C1\[N-]CP=[NH+]1.[H][H]  62.4 ± 2.1
CC(P)OC(C)(C)O>>CC1OC(C)(C)OP1.[H][H]  5.7 ± 0.6
CNC#CC(C)O>>CN=C=C=C(C)O.[H][H]  24.0 ± 0.5
CCC(O)COP>>CCC(=O)COP.[H][H]  24.2 ± 0.5
C/C=C(\F)C(Cl)Cl>>C=CC(F)=C(Cl)Cl.[H][H]  36.7 ± 0.5
OC(F)C1=NC1>>O/C(F)=C1C=N/1.[H][H]  53.9 ± 0.5
FC1(F)NCCCO1>>FC1(F)N=CCCO1.[H][H]  33.1 ± 0.6